Lowest calculated barriers found (gas phase, no zero-point energy; products apart, ions in contact; closed-shell steps only)

Reactions of CS[C@H]1[C@@H](C)CCON1C
1. C[N-]OCCC(C)/C=[S+]/C; barrier 64.7 ± 2.1 kcal/mol   reaction energy 58.3 ± 0.7 kcal/mol  (ring opening)
2. C=C[C@H](C)[C@H](SC)N(C)O; barrier 82.2 ± 0.7 kcal/mol   reaction energy 15.5 ± 0.7 kcal/mol
3. CN[C@@H](SC)[C@@H]1CCOC1; barrier 90.0 ± 2.2 kcal/mol   reaction energy -22.0 ± 0.7 kcal/mol

---

Reactions of BC/C(C)=C(/C)C=C
1. B/C=C(C)\C(C)=C/C; barrier 36.2 ± 0.6 kcal/mol   reaction energy -2.8 ± 0.6 kcal/mol  ([1,5] hydrogen shift)
2. C=C/C(C)=C(/C)BC; barrier 53.3 ± 0.6 kcal/mol   reaction energy -11.4 ± 0.6 kcal/mol
3. B/C=C(/C)C1(C)CC1; barrier 56.7 ± 2.1 kcal/mol   reaction energy 6.4 ± 0.6 kcal/mol

---

Reactions of OC1BCN=N1
1. BC1(O)CN=N1; barrier 27.6 ± 0.4 kcal/mol   reaction energy 25.9 ± 0.4 kcal/mol
2. N=NCBC=O; barrier 45.2 ± 0.5 kcal/mol   reaction energy 10.3 ± 0.4 kcal/mol
3. [OH2+]C1[BH-]=CN=N1; barrier 51.2 ± 0.5 kcal/mol   reaction energy 45.0 ± 0.4 kcal/mol  ([1,4] hydrogen shift)

---

Reactions of CCC(O)C(C)(C)/C(S)=N/O
1. CC(C)=C(S)NO.CCC=O; barrier 41.9 ± 0.8 kcal/mol   reaction energy 30.1 ± 0.8 kcal/mol
2. CCC(O)C(C)(C)C#[N+][O-].S; barrier 48.0 ± 0.8 kcal/mol   reaction energy 31.7 ± 0.8 kcal/mol  (loss of hydrogen sulfide)
3. CCC(O)C(C)(C)/C(S)=[NH+]/[O-]; barrier 55.3 ± 0.8 kcal/mol   reaction energy 10.7 ± 0.8 kcal/mol  ([1,2] hydrogen shift)
4. C/C=C\O.CC(C)=C(S)NO; barrier 67.8 ± 0.8 kcal/mol   reaction energy 38.6 ± 0.8 kcal/mol
5. CCC(O)C(C)(C)C(=S)N=O.[H][H]; barrier 78.6 ± 2.1 kcal/mol   reaction energy 56.6 ± 2.1 kcal/mol  (loss of hydrogen)
6. CC.CC(C)(C=O)/C(S)=N/O; barrier 91.0 ± 0.8 kcal/mol   reaction energy 14.2 ± 0.8 kcal/mol  (loss of ethane)
7. CC(C)/C(S)=N/O.CCC=O; barrier 93.2 ± 0.8 kcal/mol   reaction energy 13.6 ± 0.8 kcal/mol

---

Reactions of C=C1CC1SCC
1. CC1=CC1.CC=S; barrier 53.5 ± 0.5 kcal/mol   reaction energy 33.6 ± 0.5 kcal/mol
2. C#CCCSCC; barrier 70.3 ± 2.1 kcal/mol   reaction energy -4.0 ± 0.5 kcal/mol
3. C=CC(=C)SCC; barrier 71.8 ± 0.6 kcal/mol   reaction energy -20.4 ± 0.5 kcal/mol
4. C=C1C=C1.CCS; barrier 75.4 ± 0.5 kcal/mol   reaction energy 41.6 ± 0.5 kcal/mol
5. C[C@H]1C[C@H]2C[C@@H]2S1; barrier 101.5 ± 0.5 kcal/mol   reaction energy 16.6 ± 0.5 kcal/mol

---

Reactions of CN[C@H](Cl)[C@](O)(Cl)C1=CN1
1. C/[NH+]=C/C(O)(Cl)C1=CN1.[Cl-]; barrier 17.2 ± 0.7 kcal/mol   reaction energy 7.2 ± 0.7 kcal/mol  (dissociation)
2. CNC(Cl)/C(O)=C1C=N/1.Cl; barrier 22.0 ± 0.7 kcal/mol   reaction energy -0.2 ± 0.7 kcal/mol  (loss of hydrogen chloride)
3. CNC(Cl)C(=O)C1=C[NH2+]1.[Cl-]; barrier 23.8 ± 0.7 kcal/mol   reaction energy 1.4 ± 0.7 kcal/mol  (loss of chloride)
4. CNC(Cl)/C(O)=C1C=N\1.Cl; barrier 25.6 ± 0.7 kcal/mol   reaction energy -2.6 ± 0.7 kcal/mol  (loss of hydrogen chloride)

---

Reactions of CC(=O)C[C@H]1CC[C@H]([SiH3])C1
1. C/C(O)=C/[C@H]1CC[C@H]([SiH3])C1; barrier 71.9 ± 0.7 kcal/mol   reaction energy 10.3 ± 0.7 kcal/mol  ([1,3] hydrogen shift)
2. CC(=O)/C=C/CCC(C)[SiH3]; barrier 89.2 ± 0.7 kcal/mol   reaction energy 14.9 ± 0.7 kcal/mol
3. CCC([SiH3])C/C=C\C(C)=O; barrier 93.2 ± 0.7 kcal/mol   reaction energy 16.4 ± 0.7 kcal/mol

---

Reactions of CCN(C)CC(O)=S
1. CCN(C)CC(=O)S; barrier 30.8 ± 0.6 kcal/mol   reaction energy -2.2 ± 0.6 kcal/mol  ([1,3] hydrogen shift)
2. CCN(C)/C=C(\O)S; barrier 61.6 ± 0.6 kcal/mol   reaction energy 12.7 ± 0.6 kcal/mol  ([1,3] hydrogen shift)
3. CN1CCC(O)(S)C1; barrier 78.6 ± 0.6 kcal/mol   reaction energy -0.2 ± 0.6 kcal/mol
4. CCN(C)C=C=S.O; barrier 81.3 ± 0.6 kcal/mol   reaction energy 33.3 ± 0.6 kcal/mol  (loss of water)
5. CCN(C)C.O=C=S; barrier 81.5 ± 0.6 kcal/mol   reaction energy -7.3 ± 0.6 kcal/mol